Loss of carbon monoxide: 7 computed examples (electronic energies, gas phase; products apart; closed-shell steps only; machine-learned potential)

reaction energy in kcal/mol
O=C(F)[SiH]1CCC1 | F[SiH]1CCC1.[C-]#[O+] | -31.5 ± 0.5
C/N=C(/C=O)C(C)=O | CN[C]C(C)=O.[C-]#[O+] | 29.5 ± 0.6
CC1=C(C)C1C=O | CC1=CC1C.[C-]#[O+] | 9.4 ± 0.3
CC1(C)CC(F)C1=C=O | CC1(C)[C@H]2C(F)[C@@H]21.[C-]#[O+] | 19.8 ± 0.6
C[C@H]1C(=O)[C@@](C)(O)C1=S | CCC(=S)C(C)=O.[C-]#[O+] | -11.9 ± 0.6
O=C=C1CSC(F)CO1 | O=C1CSC(F)C1.[C-]#[O+] | -33.2 ± 0.6
CC1(F)ONC(=O)C1=O | CC1(F)ONC1=O.[C-]#[O+] | 13.2 ± 0.6